Calculated reaction energies (electronic energies, gas phase; products apart; ±0.6 kcal/mol)

{
 "reactant": "C/C=C/C(S)=C=C(C)N",
 "reactions_kcal_mol": [
  {
   "product": "C/C(N)=C1\\C(S)=CC1C",
   "reaction_energy": -6,
   "type": "ring closure (ring of 4)"
  },
  {
   "product": "C/C=C/C(=S)/C=C(/C)N",
   "reaction_energy": -31,
   "type": "[1,3] hydrogen shift"
  },
  {
   "product": "C/C=C/C#CC(C)=N.S",
   "reaction_energy": 17,
   "type": "loss of hydrogen sulfide"
  },
  {
   "product": "CC/C=C1\\S\\C1=C(\\C)N",
   "reaction_energy": -1
  },
  {
   "product": "C=C(N)C#C/C=C/C.S",
   "reaction_energy": 20,
   "type": "loss of hydrogen sulfide"
  },
  {
   "product": "C=C(N)C1=C(S)C1CC",
   "reaction_energy": 16
  },
  {
   "product": "C=C(N)/C=C(S)\\C=C\\C",
   "reaction_energy": -13,
   "type": "[1,3] hydrogen shift"
  },
  {
   "product": "CCC1C(S)=C1C(C)=N",
   "reaction_energy": 12
  }
 ]
}